Easiest reactions found, calculated (electronic energies, gas phase; reactants and products apart; closed-shell steps only)

reaction, barrier, reaction energy (kcal/mol)
CC/C(=C(\C)N)C(C)(C)C -> C.CCC(C(C)=N)=C(C)C | 63.2 ± 0.7 | 10.4 ± 0.7
CC/C(=C(\C)N)C(C)(C)C -> CCC(C(C)=N)C(C)(C)C | 73.7 ± 0.7 | -9.0 ± 0.7
CC/C(=C(\C)N)C(C)(C)C -> C.CCC(=C=N)C(C)(C)C | 99.1 ± 0.7 | 18.9 ± 0.7
CN(N)C#CC(P)CCl -> C=C(P)C#CN(C)N.Cl | 59.7 ± 0.6 | 14.9 ± 0.6
CN(N)C#CC(P)CCl -> CN(N)/C=C1/PC1CCl | 62.3 ± 2.1 | -16.4 ± 0.6
CN(N)C#CC(P)CCl -> C#CC(P)CCl.CN=N | 83.0 ± 0.7 | 12.7 ± 0.6
C[SiH2]O[C@H]1O[C@H]1N=S -> C[SiH2]/[N+]([S-])=C\OC=O | 19.8 ± 2.1 | -23.6 ± 2.1
C[SiH2]O[C@H]1O[C@H]1N=S -> C[SiH]1OC2OC2[NH+]1[S-] | 29.2 ± 2.1 | -34.5 ± 2.1
C[SiH2]O[C@H]1O[C@H]1N=S -> C[SiH2]OC(C=O)N=S | 33.1 ± 2.1 | -13.7 ± 2.1
C[SiH2]O[C@H]1O[C@H]1N=S -> C[Si@H]1O[C@H]2O[C@H]2N1S | 36.3 ± 2.1 | -51.7 ± 2.1
C[SiH2]O[C@H]1O[C@H]1N=S -> C[SiH2]OS/N=C\C=O | 36.9 ± 2.1 | -30.2 ± 2.1
C[SiH2]O[C@H]1O[C@H]1N=S -> C[SiH2]OC1O/C1=N/S | 50.1 ± 2.1 | -11.3 ± 2.1
CC1O[SiH2]S1.O=c1[nH]c(F)co1 -> C[C@H]1O[SiH2][C@H]2OC(=O)N[C@@]2(F)S1 | 28.8 ± 0.8 | -25.3 ± 0.8
CC/C(C)=N/N=C=C(C)S -> CC/C(C)=[NH+]/N=C=C(C)[S-] | 29.8 ± 0.7 | 23.6 ± 0.7
CC/C(C)=N/N=C=C(C)S -> CC/C(C)=N/[NH+]=C=C(C)[S-] | 38.1 ± 0.7 | 14.7 ± 0.7
CC/C(C)=N/N=C=C(C)S -> C=C(CC)/N=N\C=C(/C)S | 40.5 ± 0.7 | 3.3 ± 0.7
CC/C(C)=N/N=C=C(C)S -> CC/C(C)=N/N=C1/SC1C | 45.6 ± 0.7 | -8.8 ± 0.7
CC/C(C)=N/N=C=C(C)S -> CC/C(C)=N/N=C/C(C)=S | 46.3 ± 0.7 | -19.4 ± 0.7
CC/C(C)=N/N=C=C(C)S -> CCC(C)N1N=C1C(C)=S | 48.4 ± 0.7 | 16.7 ± 0.7
C/C=C(/CN(C)CP)N=O -> C=C/C(CN(C)CP)=N\O | 24.0 ± 0.7 | -13.4 ± 0.7
C/C=C(/CN(C)CP)N=O -> CN(CP)CC1=NOCC1 | 58.9 ± 0.8 | -23.2 ± 0.7